Addition, calculated (electronic energies, gas phase; relative to separate molecules; ±0.8 kcal/mol)

(reaction energy, barrier; kcal/mol)
CS/C=C(\C)N.C[C@@H](Cl)[C@@H]1C=N1 | CS[C@H](C(C)=N)[C@H]1N[C@@H]1[C@@H](C)Cl | -36.5 | 8.3
C/C(=C/O)CS.C=C(Cl)C(=O)Cl | C=C(CS)[C@@H](O)[C@@](O)(Cl)C(=C)Cl | -4.7 | 33.7
BrOC1=NCC1.C=C1C(=O)C1P | C=C1[C@@H](O[C@]2(OBr)CC=N2)[C@H]1P | -14.1 | 40.4
C=NCC[SiH3].CC1=CON1N | CC1(C/N=C/C[SiH3])CON1N | -32.5 | 32.8
C/C(=C/O)CS.C=C(Cl)C(=O)Cl | C=C(Cl)C(O)(Cl)SC/C(C)=C\O | -5.5 | 39.0
CC1(BN)CC1.N/C(CO)=N/O | CC1(B(N)[NH2+]C(CO)[N-]O)CC1 | 17.5 | 36.1